Computed reactant, transition state and product (electronic energies, gas phase; from a machine-learned potential, ±0.6 kcal/mol)

C=C(CCC)OC#CN → CCCC1=[O+][C-]=C(N)C1 (ring closure (ring of 5))

Start (Å)
C -1.341 1.160 -0.707
C -0.098 0.895 -0.318
C 1.149 1.070 -1.120
C 1.540 -0.180 -1.915
C 1.803 -1.405 -1.051
O 0.210 0.366 0.940
C -0.796 0.070 1.729
C -1.687 -0.220 2.480
N -2.750 -0.529 3.277
H -1.499 1.578 -1.689
H -2.189 0.970 -0.069
H 1.959 1.344 -0.443
H 0.998 1.901 -1.808
H 2.431 0.056 -2.499
H 0.744 -0.399 -2.630
H 0.908 -1.708 -0.511
H 2.580 -1.204 -0.315
H 2.126 -2.245 -1.664
H -2.804 0.038 4.108
H -2.804 -1.507 3.509

Saddle point (Å), 36.0 kcal/mol above the start
C -1.222 0.768 -0.078
C 0.128 0.958 0.117
C 1.201 1.096 -0.907
C 1.343 -0.190 -1.732
C 1.687 -1.399 -0.876
O 0.568 0.787 1.364
C -0.351 0.268 2.255
C -1.466 -0.151 1.670
N -2.739 -0.415 2.026
H -1.578 0.583 -1.084
H -1.893 1.370 0.528
H 2.136 1.298 -0.383
H 0.988 1.937 -1.566
H 2.116 -0.026 -2.484
H 0.413 -0.371 -2.275
H 0.907 -1.599 -0.142
H 2.618 -1.236 -0.332
H 1.808 -2.289 -1.492
H -3.078 -0.011 2.881
H -3.104 -1.326 1.815

Product (Å), 11.7 kcal/mol from the start
C -1.230 0.521 0.192
C 0.220 0.791 0.294
C 1.157 1.095 -0.820
C 1.315 -0.120 -1.748
C 1.779 -1.362 -1.001
O 0.637 0.672 1.465
C -0.530 0.215 2.486
C -1.556 0.156 1.605
N -2.900 -0.078 1.976
H -1.425 -0.254 -0.555
H -1.754 1.422 -0.144
H 2.117 1.370 -0.388
H 0.769 1.944 -1.384
H 2.035 0.145 -2.522
H 0.369 -0.314 -2.255
H 1.045 -1.683 -0.260
H 2.711 -1.169 -0.470
H 1.944 -2.189 -1.687
H -2.949 -0.200 2.979
H -3.277 -0.910 1.540

Changing bonds at start, saddle and product (Å; atoms numbered as listed): C1–C8 3.49, 1.99, 1.50